Computed activation energies (gas phase, no zero-point energy; relative to separate molecules; closed-shell steps only; machine-learned potential)

{"reactant": "C1OCPO1.CC(=S)OCCl", "reactions_kj_mol": [{"product": "CC=S.ClCOP1COCO1", "barrier": 192, "error": 3}, {"product": "CC(OCCl)SP1COCO1", "barrier": 194, "error": 3, "type": "addition"}, {"product": "CC(S)(OCCl)P1COCO1", "barrier": 260, "error": 3, "type": "addition"}]}

* * *

{"reactant": "C#COPCF.C=C(Cl)N1C=C1", "reactions_kj_mol": [{"product": "C#COP(CF)CC(Cl)N1C=C1", "barrier": 206, "error": 4, "type": "addition"}, {"product": "FCPOC#CCC(Cl)N1C=C1", "barrier": 395, "error": 4, "type": "addition"}]}

* * *

{"reactant": "BC(=O)S", "reactions_kj_mol": [{"product": "OC1=[S+][BH2-]1", "barrier": 116, "error": 2}, {"product": "BOC=S", "barrier": 191, "error": 1}]}

* * *

{"reactant": "CC([SiH3])/C(C=S)=N/C=N", "reactions_kj_mol": [{"product": "CC([SiH3])C1=CSNC=N1", "barrier": 120, "error": 3, "type": "ring closure (ring of 6)"}, {"product": "CC([SiH3])/C(=C/S)N=C=N", "barrier": 131, "error": 3, "type": "[1,5] hydrogen shift"}, {"product": "CC([SiH3])C(=C=S)/N=C\\N", "barrier": 166, "error": 3, "type": "[1,5] hydrogen shift"}]}

* * *

{"reactant": "C/C=C1/CCCCO1", "reactions_kj_mol": [{"product": "C=CCCC(=O)CC", "barrier": 251, "error": 1}, {"product": "CC=C=CCCCO", "barrier": 358, "error": 1}, {"product": "C/C=C/CCCC=O", "barrier": 421, "error": 1}]}

* * *

{"reactant": "C=C(CN)N(C)OCO", "reactions_kj_mol": [{"product": "C=NC(=C)CN.OCO", "barrier": 245, "error": 3}, {"product": "C/N=C(/CN)CO.C=O", "barrier": 264, "error": 3, "type": "loss of formaldehyde"}, {"product": "C=C(CN)N(C)O.C=O", "barrier": 270, "error": 3, "type": "loss of formaldehyde"}]}